Calculated start, saddle point and product (gas phase, electronic energies; machine-learned potential, ±0.4 kcal/mol)

CC(=O)OCCOC(C)=O → C=COC(C)=O.CC(=O)O (loss of acetic acid)

20
reactant, positions in Å
C -1.411 0.458 -3.017
C -0.870 -0.611 -2.118
O -0.276 -1.596 -2.475
O -1.129 -0.326 -0.827
C -0.632 -1.272 0.129
C 0.845 -1.095 0.378
O 1.150 0.223 0.854
C 0.903 0.438 2.161
C 1.269 1.837 2.551
O 0.458 -0.403 2.900
H -1.283 0.159 -4.051
H -2.462 0.632 -2.797
H -0.876 1.387 -2.829
H -1.199 -1.084 1.035
H -0.817 -2.285 -0.225
H 1.174 -1.832 1.108
H 1.407 -1.205 -0.544
H 0.775 2.546 1.891
H 0.983 2.012 3.581
H 2.342 1.972 2.436

20
transition state, 56.5 kcal/mol above the reactant
C -1.783 0.197 -2.978
C -0.967 -0.742 -2.144
O -0.320 -1.668 -2.556
O -1.036 -0.399 -0.835
C -0.332 -1.246 0.060
C 1.058 -1.222 -0.003
O 1.772 0.046 1.293
C 0.921 0.590 2.045
C 1.263 1.888 2.714
O -0.236 0.100 2.257
H -1.790 -0.145 -4.007
H -2.797 0.257 -2.588
H -1.349 1.194 -2.922
H -0.407 -0.629 1.272
H -0.815 -2.200 0.234
H 1.607 -2.033 0.449
H 1.578 -0.654 -0.758
H 0.733 2.689 2.199
H 0.921 1.867 3.744
H 2.331 2.071 2.663

20
product, 9.0 kcal/mol relative to the reactant
C -1.767 -0.052 -2.061
C -1.156 -1.376 -1.727
O -1.473 -2.442 -2.168
O -0.144 -1.212 -0.818
C 0.508 -2.356 -0.370
C 1.610 -2.231 0.351
O 1.903 1.172 1.050
C 0.819 1.633 1.300
C 0.564 2.849 2.137
O -0.325 1.090 0.853
H -2.557 -0.198 -2.790
H -2.165 0.412 -1.161
H -1.005 0.613 -2.462
H -0.099 0.304 0.325
H 0.028 -3.278 -0.653
H 2.093 -3.122 0.718
H 2.035 -1.262 0.579
H -0.102 3.529 1.613
H 0.076 2.548 3.062
H 1.506 3.338 2.362

Changing bonds at start, saddle and product (Å; atoms numbered as listed): C5–H14 1.08, 1.36, 2.82; C6–O7 1.43, 1.95, 3.49; O10–H14 2.59, 1.24, 0.97